Substituent effects on [R]CN=C with imidazole (addition), calculated (gas phase, electronic energies; relative to separate molecules; lowest routes found; from a machine-learned potential, ±0.8 kcal/mol)

R = methylsulfinyl: C=NCS(C)=O.c1c[nH]cn1 → CS(=O)/C=N/CC1CN=CN1

| R | barrier (kcal/mol) | reaction energy (kcal/mol) |
|---|---|---|
| 4-pyridyl | 37.9 | -11.2 |
| isopropyl | 39.5 | -8.8 |
| methylsulfinyl | 40.4 | -2.9 |
| trifluoromethyl | 40.8 | -2.3 |
| H | 42.6 | -5.0 |